Computed barriers for different R in [R]C1COC1=O (gas phase, no zero-point energy; closed-shell steps only; lowest routes found; ±0.5 kcal/mol)

R = isopropyl: CC(C)C1COC1=O → CC(C)C(=C=O)CO

barrier, kcal/mol
O=C1OCC1Cc1ccccc1 → O=C=C(CO)Cc1ccccc1: 83
CC(C)C1COC1=O → CC(C)C(=C=O)CO: 82
O=C1OCC1CF → O=C=C(CO)CF: 82
N#Cc1ccc(C2COC2=O)cc1 → N#Cc1ccc(C(=C=O)CO)cc1: 78
N#CCC1COC1=O → N#CCC(=C=O)CO: 82
Nc1ccc(C2COC2=O)cc1 → Nc1ccc(C(=C=O)CO)cc1: 81
CC(=O)C1COC1=O → CC(=O)C(=C=O)CO: 80
CC#CC1COC1=O → CC#CC(=C=O)CO: 79
O=C1OCC1Br → O=C=C(Br)CO: 80
CCC1COC1=O → CCC(=C=O)CO: 82
N#CC1COC1=O → N#CC(=C=O)CO: 79
NCC1COC1=O → NCC(=C=O)CO: 83
COC(=O)C1COC1=O → COC(=O)C(=C=O)CO: 80
COC1COC1=O → COC(=C=O)CO: 81
C#CCC1COC1=O → C#CCC(=C=O)CO: 83
COCC1COC1=O → COCC(=C=O)CO: 82
NC1COC1=O → NC(=C=O)CO: 81
O=C1OCC1O → O=C=C(O)CO: 80
O=C1OCC1[SiH3] → O=C=C([SiH3])CO: 79
O=C1OCC1C1CCC1 → O=C=C(CO)C1CCC1: 82
O=C1OCC1c1ccc(F)cc1 → O=C=C(CO)c1ccc(F)cc1: 81
Cc1ccc(C2COC2=O)cc1 → Cc1ccc(C(=C=O)CO)cc1: 79
O=C1OCC1B(O)O → O=C=C(CO)B(O)O: 80
O=C1OCC1C1CC1 → O=C=C(CO)C1CC1: 82
C=CC1COC1=O → C=CC(=C=O)CO: 81
O=CC1COC1=O → O=C=C(C=O)CO: 78
O=C1OCC1S → O=C=C(S)CO: 79
O=C1OCC1CCl → O=C=C(CO)CCl: 82
O=C1OCC1C(F)(F)F → O=C=C(CO)C(F)(F)F: 83
O=C1OCC1OC(F)(F)F → O=C=C(CO)OC(F)(F)F: 80
O=C1OCC1c1ccncc1 → O=C=C(CO)c1ccncc1: 82
C=CCC1COC1=O → C=CCC(=C=O)CO: 82
CP(C)C1COC1=O → CP(C)C(=C=O)CO: 81
C=C(C)C1COC1=O → C=C(C)C(=C=O)CO: 79
O=C1OCC1c1ccco1 → O=C=C(CO)c1ccco1: 80
CC(C)(C)C1COC1=O → CC(C)(C)C(=C=O)CO: 82
O=C1OCC1Oc1ccccc1 → O=C=C(CO)Oc1ccccc1: 81
O=C1OC[C@H]1[C@@H]1CO1 → O=C=C(CO)C1CO1: 82
C#CC1COC1=O → C#CC(=C=O)CO: 79
O=C1OCC1C(F)F → O=C=C(CO)C(F)F: 83
O=C(O)CC1COC1=O → O=C=C(CO)CC(=O)O: 83
O=C1OCC1c1ccc(Cl)cc1 → O=C=C(CO)c1ccc(Cl)cc1: 79
O=C1OCC1c1ccc(C(F)(F)F)cc1 → O=C=C(CO)c1ccc(C(F)(F)F)cc1: 79
O=C1OCC1Cl → O=C=C(Cl)CO: 80
CC(=O)OC1COC1=O → CC(=O)OC(=C=O)CO: 83
CSC1COC1=O → CSC(=C=O)CO: 80
O=C1OCC1CCO → O=C=C(CO)CCO: 82
O=C1OCC1F → O=C=C(F)CO: 82
O=C1CCO1 → O=C=CCO: 83
C[Si](C)(C)C1COC1=O → C[Si](C)(C)C(=C=O)CO: 80
O=C1OCC1c1ccccc1 → O=C=C(CO)c1ccccc1: 81
CC(=O)CC1COC1=O → CC(=O)CC(=C=O)CO: 83
O=C1OCC1c1cccs1 → O=C=C(CO)c1cccs1: 81
CC1COC1=O → CC(=C=O)CO: 82
CN(C)C1COC1=O → CN(C)C(=C=O)CO: 81
O=C1OCC1CO → O=C=C(CO)CO: 83
CC(=O)NC1COC1=O → CC(=O)NC(=C=O)CO: 82